Easiest reactions found, calculated (electronic energies, gas phase; products apart; closed-shell steps only; machine-learned potential, ±0.7 kcal/mol)

product, reaction energy, barrier (kcal/mol)

# Nc1ccc(CC(O)CO)cc1
C=C1C=CC(N)=CC1.O=CCO	48.0	63.2
Nc1ccc(C/C=C/O)cc1.O	13.8	78.8  (loss of water)
C=O.Nc1ccc(CCO)cc1	23.6	101.9  (loss of formaldehyde)

# O[C@H](F)[C@H](O)CF
F.O=CC(O)CF	12.2	48.6  (loss of hydrogen fluoride)
O=CF.OCCF	11.0	91.8
CF.O=CC(O)F	21.2	111.0  (loss of fluoromethane)